Calculated barriers (electronic energies, gas phase; closed-shell steps only; from a machine-learned potential)

Start: COCC(=N)OCN

| product | barrier (kJ/mol) | kind |
|---|---|---|
| C=N.COCC(N)=O | 112 ± 2 |  |
| C=O.COCC(=N)N | 264 ± 2 | loss of formaldehyde |
| C=C(N)OCN.C=O | 283 ± 2 | loss of formaldehyde |
| COC=C=N.NCO | 357 ± 2 |  |
| COC.N#COCN | 472 ± 2 |  |


Start: C#CCC(=N)OCC(C)=O

| product | barrier (kJ/mol) | kind |
|---|---|---|
| C=C=C.CC(=O)COC#N | 248 ± 3 |  |
| C#C/C=C(\N)OCC(C)=O | 353 ± 3 |  |
| C.C#CCC(=N)OC=C=O | 371 ± 3 | loss of methane |
| C#CC.CC(=O)COC#N | 445 ± 3 |  |


Start: N#Cc1ccc(CC(=N)OCc2cccs2)cc1

| product | barrier (kJ/mol) | kind |
|---|---|---|
| N#CCc1ccc(C#N)cc1.OCc1cccs1 | 272 ± 5 |  |


Start: C#CCC(=N)OCCF

| product | barrier (kJ/mol) | kind |
|---|---|---|
| C#CCC(N)=O.C=CF | 229 ± 3 |  |
| C=C=C.N#COCCF | 245 ± 3 |  |
| C#CCC(=N)OC=C.F | 282 ± 3 | loss of hydrogen fluoride |
| C#CCC(=N)O.C=CF | 317 ± 3 |  |
| C#CC=C=N.OCCF | 326 ± 3 |  |
| C=C1CC(OCCF)=N1 | 387 ± 3 |  |
| C#CC.N#COCCF | 442 ± 3 |  |